Lowest calculated barriers found (gas phase, no zero-point energy; products in contact)

Reactant: C=C(CC[O-])c1ccc(C)cc1
Product: C=C1CCOC2C=C(C)[CH-]C=C12
Reaction energy: +49 ± 2 kJ/mol
Barrier: 61 ± 2 kJ/mol

Reactant: C=C(CC[O-])c1ccc(C)cc1
Product: [CH-]=C(CCO)c1ccc(C)cc1
Reaction energy: +67 ± 2 kJ/mol
Barrier: 74 ± 2 kJ/mol

Reactant: C=C(CC[O-])c1ccc(C)cc1
Product: Cc1ccc([C-]2CCOC2)cc1
Reaction energy: +14 ± 2 kJ/mol
Barrier: 79 ± 2 kJ/mol

Reactant: C=C(CC[O-])c1ccc(C)cc1
Product: [CH2-]/C(=C\CO)c1ccc(C)cc1
Reaction energy: +18 ± 2 kJ/mol
Barrier: 136 ± 2 kJ/mol

Reactant: C=C(CC[O-])c1ccc(C)cc1
Product: C=C.C=C([O-])c1ccc(C)cc1
Reaction energy: -13 ± 2 kJ/mol
Barrier: 179 ± 2 kJ/mol

Reactant: C=C(CC[O-])c1ccc(C)cc1
Product: C=C(C[CH-]O)c1ccc(C)cc1
Reaction energy: +152 ± 2 kJ/mol
Barrier: 250 ± 2 kJ/mol

Reactant: C=C(CC[O-])c1ccc(C)cc1
Product: C=C=C.C=O.Cc1cc[c-]cc1
Reaction energy: +319 ± 2 kJ/mol
Barrier: 349 ± 2 kJ/mol

---

Reactant: C=CCC([O-])C(C)C
Product: [CH-]=CCC(O)C(C)C
Reaction energy: +81 ± 1 kJ/mol
Barrier: 83 ± 2 kJ/mol

Reactant: C=CCC([O-])C(C)C
Product: C=[C-]CC(O)C(C)C
Reaction energy: +89 ± 1 kJ/mol
Barrier: 97 ± 1 kJ/mol

Reactant: C=CCC([O-])C(C)C
Product: CC(C)C1C[CH-]CO1
Reaction energy: +97 ± 1 kJ/mol
Barrier: 105 ± 1 kJ/mol

Reactant: C=CCC([O-])C(C)C
Product: C=C[CH-]C(O)C(C)C
Reaction energy: +30 ± 1 kJ/mol
Barrier: 130 ± 2 kJ/mol

Reactant: C=CCC([O-])C(C)C
Product: C=CCC(O)[C-](C)C
Reaction energy: +120 ± 2 kJ/mol
Barrier: 182 ± 2 kJ/mol

Reactant: C=CCC([O-])C(C)C
Product: C=CC(C)C.C=C[O-]
Reaction energy: +2 ± 1 kJ/mol
Barrier: 197 ± 1 kJ/mol

Reactant: C=CCC([O-])C(C)C
Product: C=CC[C-](O)C(C)C
Reaction energy: +147 ± 8 kJ/mol
Barrier: 255 ± 1 kJ/mol

Reactant: C=CCC([O-])C(C)C
Product: CC(C)C1CO1.[CH-]=C
Reaction energy: +265 ± 2 kJ/mol
Barrier: 292 ± 1 kJ/mol

---

Reactant: C=C(CF)CC([O-])C1CC1
Product: C=C([CH-]F)CC(O)C1CC1
Reaction energy: +55 ± 3 kJ/mol
Barrier: 79 ± 3 kJ/mol

Reactant: C=C(CF)CC([O-])C1CC1
Product: [CH-]=C(CF)CC(O)C1CC1
Reaction energy: +84 ± 3 kJ/mol
Barrier: 86 ± 3 kJ/mol

Reactant: C=C(CF)CC([O-])C1CC1
Product: C=C1COC(C2CC2)C1.[F-]
Reaction energy: -29 ± 3 kJ/mol
Barrier: 95 ± 3 kJ/mol

Reactant: C=C(CF)CC([O-])C1CC1
Product: C=C([CH-]C(O)C1CC1)CF
Reaction energy: +48 ± 3 kJ/mol
Barrier: 148 ± 3 kJ/mol

Reactant: C=C(CF)CC([O-])C1CC1
Product: C=C(CF)CC(O)[C-]1CC1
Reaction energy: +136 ± 3 kJ/mol
Barrier: 203 ± 3 kJ/mol

Reactant: C=C(CF)CC([O-])C1CC1
Product: C=C(CF)CC1[CH-]CCO1
Reaction energy: +83 ± 3 kJ/mol
Barrier: 257 ± 3 kJ/mol

---

Reactant: C=CCC([O-])C(=C)C
Product: C=CCC(O)C(=C)[CH2-]
Reaction energy: +48 ± 1 kJ/mol
Barrier: 83 ± 1 kJ/mol

Reactant: C=CCC([O-])C(=C)C
Product: [CH-]=C(C)C(O)CC=C
Reaction energy: +84 ± 1 kJ/mol
Barrier: 92 ± 1 kJ/mol

Reactant: C=CCC([O-])C(=C)C
Product: C=[C-]CC(O)C(=C)C
Reaction energy: +88 ± 1 kJ/mol
Barrier: 95 ± 1 kJ/mol

Reactant: C=CCC([O-])C(=C)C
Product: C=C(C)C1C[CH-]CO1
Reaction energy: +94 ± 1 kJ/mol
Barrier: 99 ± 1 kJ/mol

Reactant: C=CCC([O-])C(=C)C
Product: C=C[CH-]C(O)C(=C)C
Reaction energy: +34 ± 1 kJ/mol
Barrier: 132 ± 2 kJ/mol

Reactant: C=CCC([O-])C(=C)C
Product: CC1=C([O-])CCCC1
Reaction energy: -151 ± 1 kJ/mol
Barrier: 154 ± 1 kJ/mol

---

Reactant: C=C(CC[O-])c1ccc(F)cc1
Product: C=C(CCO)c1[c-]cc(F)cc1
Reaction energy: +25 ± 4 kJ/mol
Barrier: 38 ± 4 kJ/mol

Reactant: C=C(CC[O-])c1ccc(F)cc1
Product: C=C1CCOC2C=C(F)[CH-]C=C12
Reaction energy: +31 ± 4 kJ/mol
Barrier: 44 ± 4 kJ/mol

Reactant: C=C(CC[O-])c1ccc(F)cc1
Product: Fc1ccc([C-]2CCOC2)cc1
Reaction energy: +11 ± 4 kJ/mol
Barrier: 62 ± 4 kJ/mol

Reactant: C=C(CC[O-])c1ccc(F)cc1
Product: [CH-]=C(CCO)c1ccc(F)cc1
Reaction energy: +57 ± 4 kJ/mol
Barrier: 65 ± 4 kJ/mol

Reactant: C=C(CC[O-])c1ccc(F)cc1
Product: [CH2-]/C(=C/CO)c1ccc(F)cc1
Reaction energy: +21 ± 4 kJ/mol
Barrier: 124 ± 4 kJ/mol

Reactant: C=C(CC[O-])c1ccc(F)cc1
Product: C=C.C=C([O-])c1ccc(F)cc1
Reaction energy: -21 ± 4 kJ/mol
Barrier: 172 ± 4 kJ/mol

Reactant: C=C(CC[O-])c1ccc(F)cc1
Product: C=C(C[CH-]O)c1ccc(F)cc1
Reaction energy: +143 ± 4 kJ/mol
Barrier: 242 ± 4 kJ/mol

---

Reactant: C=C(CC([O-])C(N)=O)C(F)F
Product: C=C(CC(O)C(=N)[O-])C(F)F
Reaction energy: -24 ± 3 kJ/mol
Barrier: 24 ± 3 kJ/mol

Reactant: C=C(CC([O-])C(N)=O)C(F)F
Product: C=C([CH-]C(O)C(N)=O)C(F)F
Reaction energy: +73 ± 3 kJ/mol
Barrier: 166 ± 3 kJ/mol

Reactant: C=C(CC([O-])C(N)=O)C(F)F
Product: C=C(C/C(O)=C(/N)[O-])C(F)F
Reaction energy: +89 ± 3 kJ/mol
Barrier: 240 ± 3 kJ/mol

Reactant: C=C(CC([O-])C(N)=O)C(F)F
Product: C=[C-]C(F)F.NC(=O)C1CO1
Reaction energy: +235 ± 3 kJ/mol
Barrier: 310 ± 3 kJ/mol

---

Reactant: C=CCC([O-])COC
Product: C=[C-]CC(O)COC
Reaction energy: +88 ± 1 kJ/mol
Barrier: 95 ± 1 kJ/mol

Reactant: C=CCC([O-])COC
Product: [CH-]=CCC(O)COC
Reaction energy: +88 ± 1 kJ/mol
Barrier: 97 ± 1 kJ/mol

Reactant: C=CCC([O-])COC
Product: COCC1C[CH-]CO1
Reaction energy: +100 ± 2 kJ/mol
Barrier: 104 ± 2 kJ/mol

Reactant: C=CCC([O-])COC
Product: C=CCC(O)[CH-]OC
Reaction energy: +112 ± 1 kJ/mol
Barrier: 170 ± 1 kJ/mol

Reactant: C=CCC([O-])COC
Product: C=CCOC.C=C[O-]
Reaction energy: +6 ± 1 kJ/mol
Barrier: 198 ± 1 kJ/mol

Reactant: C=CCC([O-])COC
Product: C=CC[C-](O)COC
Reaction energy: +132 ± 1 kJ/mol
Barrier: 245 ± 2 kJ/mol

Reactant: C=CCC([O-])COC
Product: C.C=CCC(=O)C[O-]
Reaction energy: -50 ± 1 kJ/mol
Barrier: 276 ± 9 kJ/mol

---

Reactant: C=CCC([O-])OC
Product: C=C[CH2-].COC=O
Reaction energy: +73 ± 1 kJ/mol
Barrier: 91 ± 1 kJ/mol

Reactant: C=CCC([O-])OC
Product: C=[C-]CC(O)OC
Reaction energy: +118 ± 1 kJ/mol
Barrier: 120 ± 1 kJ/mol

Reactant: C=CCC([O-])OC
Product: COC1C[CH-]CO1
Reaction energy: +129 ± 1 kJ/mol
Barrier: 132 ± 1 kJ/mol

Reactant: C=CCC([O-])OC
Product: C=C[CH-]C(O)OC
Reaction energy: +71 ± 1 kJ/mol
Barrier: 158 ± 1 kJ/mol

Reactant: C=CCC([O-])OC
Product: C=COC.C=C[O-]
Reaction energy: +42 ± 1 kJ/mol
Barrier: 229 ± 1 kJ/mol